Addition, calculated reaction energy (gas phase, no zero-point energy; relative to separate molecules; closed-shell steps only; machine-learned potential, ±3 kJ/mol)

(reaction energy; kJ/mol)
C=CC(F)Br.NC1=NCSC1 | C[C@H]([C@H](F)Br)N1CSC=C1N | -32
C#CNBN.O=CON=S | C#CN[B-](N)=[SH]#[N+]OC=O | -12
C=C=C=CF.OC1=CCSS1 | C=C=C[C@H](F)[C@H]1CSSC1=O | -237
C=CC(F)(F)F.CNC(=O)P | C/N=C(/P)OC(C)C(F)(F)F | 2
C/C=C(\S)CS.S=C1C=NC1 | C[C@H](C(=S)CS)[C@@H]1NCC1=S | -97
C=C(C=O)CP.N=C=CC(=O)Cl | N=C=C(C/C(=C\O)CP)C(=O)Cl | -58
CC(O)CNBr.S=CCC1=CC1 | C[C@H](CNBr)O[C@@H](S)CC1=CC1 | -67
C1=CCON=C1.C[C@H]1[C@H]2N[C@@]12C | C[C@H]1[C@H]2N([C@@H]3CC=NOC3)[C@@]12C | -73
BrC1=CCCO1.CPCC(C)C | CC(C)CP(C)C1(Br)CCCO1 | -143
CC1CC(=S)C1.N/C(=C/F)CO | C[C@H]1C=C(S[C@H](F)[C@H](N)CO)C1 | -75
N#CC(=O)N1NO1.O/C=C/NS | N#C[C@](O)([C@H](O)/C=N\S)N1NO1 | -105
NOC1=CCP1.O=CC1CO1 | NO[C@]1(OC[C@@H]2CO2)C=CP1 | -25
CC(O)C=O.O=CCN=O | C/C(O)=C/OC(O)CN=O | -41
C=C(S)ONC.OC1=CCS[C]1 | CNOC(=S)CC1SCC=C1O | -296
C=NC(=O)Cl.CC(=S)NO | C/C(=N\O)SC/N=C(\O)Cl | -59